Reactions found by calculation (gas phase, electronic energies; ±0.4 kcal/mol)

reactant: [OH+]=C(C[O:2]c1ccccc1)[OH:1]
product: OC(C[OH+:2]c1ccccc1)=[O:1]
bonds: broken O1–H3; formed O2–H3
reaction energy: +2.7 kcal/mol
barrier: 5.5 kcal/mol

reactant: c1ccc(OCC([OH:1])=[OH+:2])cc1
product: c1ccc(OCC([OH2+:1])=[O:2])cc1
bonds: broken O2–H3; formed O1–H3
reaction energy: +21.5 kcal/mol
barrier: 55.1 kcal/mol